Easiest reactions found, calculated (gas phase, electronic energies; reactants and products apart; closed-shell steps only; from a machine-learned potential)

**CC(S)SCO.O=C/C=N/CO**

| product | barrier (eV) | reaction energy (eV) |
|---|---|---|
| C[C@H](S)SCO[C@H](O)/C=N/CO | 1.70 ± 0.04 | -0.44 ± 0.04 |

* * *

**COCC(F)(F)F.F**

| product | barrier (eV) | reaction energy (eV) |
|---|---|---|
| CF.OCC(F)(F)F | 2.94 ± 0.03 | 0.10 ± 0.02 |
| CO.FCC(F)(F)F | 3.12 ± 0.03 | 0.24 ± 0.02 |
| COCF.FC(F)F | 3.35 ± 0.02 | 0.28 ± 0.02 |
| FCOCC(F)(F)F.[H][H] | 4.11 ± 0.02 | 0.72 ± 0.02 |
| FC(F)(F)F.[CH2-][OH+]C | 5.29 ± 0.03 | 3.81 ± 0.02 |

* * *

**COCCC(C)=O.NN**

| product | barrier (eV) | reaction energy (eV) |
|---|---|---|
| C.COCCC(=O)NN | 3.21 ± 0.03 | -0.83 ± 0.03 |

* * *

**COCC#N.N.O**

| product | barrier (eV) | reaction energy (eV) |
|---|---|---|
| CN.N#CCO.O | 2.85 ± 0.02 | 0.07 ± 0.02 |

* * *

**COCC(=O)OC.CP(C)C**

| product | barrier (eV) | reaction energy (eV) |
|---|---|---|
| COCC(O)(CP(C)C)OC | 3.32 ± 0.03 | 0.03 ± 0.03 |
| COCC(C)(OC)OP(C)C | 4.37 ± 0.03 | -0.19 ± 0.03 |

* * *

**C#C/C(=N\CN)C(=C)CC**

| product | barrier (eV) | reaction energy (eV) |
|---|---|---|
| C=C=C(/N=C/N)C(=C)CC | 1.67 ± 0.03 | -0.47 ± 0.03 |
| C#CC(/N=C/N)=C(/C)CC | 2.93 ± 0.03 | -0.60 ± 0.03 |
| C#CCC.C=C=C=NCN | 3.32 ± 0.03 | 2.09 ± 0.03 |

* * *

**COCC(C)(C)C.O=[O+][O-]**

| product | barrier (eV) | reaction energy (eV) |
|---|---|---|
| CC(C)(C)COCOOO | 0.76 ± 0.09 | -2.22 ± 0.02 |

* * *

**CC(=O)CCOCCF**

| product | barrier (eV) | reaction energy (eV) |
|---|---|---|
| C=CC(C)=O.OCCF | 2.61 ± 0.03 | 0.61 ± 0.03 |
| C=COCCC(C)=O.F | 2.88 ± 0.03 | 0.33 ± 0.03 |
| C=C(O)CCOCCF | 3.04 ± 0.03 | 0.56 ± 0.03 |
| C/C(O)=C/COCCF | 3.23 ± 0.03 | 0.41 ± 0.03 |
| C=CF.CC(=O)CCO | 3.33 ± 0.03 | 0.57 ± 0.03 |
| C[C@]1(O)CCO[C@@H]1CF | 3.46 ± 0.03 | -0.24 ± 0.03 |
| CC(=O)C1CCOC1.F | 3.91 ± 0.03 | -0.21 ± 0.03 |